Computed reactions, easiest found (gas phase, no zero-point energy; products apart; closed-shell steps only)

reaction, barrier, reaction energy (kJ/mol)
CN[C@@H](N)[C@](F)(Br)OCN>>C/N=C/C(F)(Br)OCN.N,236 ± 3,+68 ± 3
C=NC(=N)[C@@]1(C)C[C@H]1C>>C=CC/C(C)=C(\N)N=C,166 ± 3,+3 ± 3
C=NC(=N)[C@@]1(C)C[C@H]1C>>C=C1CC1C.CN=C=N,312 ± 3,+141 ± 3
C=NC(=N)[C@@]1(C)C[C@H]1C>>CN1C[C@@H]2C[C@]2(C)C1=N,318 ± 9,-81 ± 3
CC(=O)C(C)/N=C(/C)N=O>>CC(=O)/C(C)=N\C(C)=N/O,83 ± 9,-84 ± 9
CC(=O)C(C)/N=C(/C)N=O>>C/C=N/C(C)=N\OC(C)=O,140 ± 9,-112 ± 9
CC(=O)C(C)/N=C(/C)N=O>>CC1=N[C@@](C)(N=O)O[C@@H]1C,211 ± 9,-44 ± 9
CC(=O)C(C)/N=C(/C)N=O>>CC1=[N+]([O-])CC(=O)C(C)N1,225 ± 9,-78 ± 9
CC(=O)C(C)/N=C(/C)N=O>>CO/N=C(C)\N=C\C(C)=O,260 ± 9,-33 ± 9
CC(=O)C(C)/N=C(/C)N=O>>C/C(N=O)=N/C(C)=C(\C)O,273 ± 9,+24 ± 9
CC(=O)C(C)/N=C(/C)N=O>>C=C(O)C(C)/N=C(/C)N=O,291 ± 9,+41 ± 9
CC(C)OC(C)[SiH2]Cl>>CC[SiH](Cl)OC(C)C,232 ± 2,-200 ± 2
CC(C)OC(C)[SiH2]Cl>>C=C[SiH2]Cl.CC(C)O,279 ± 2,+57 ± 2
CC(C)OC(C)[SiH2]Cl>>C=CC.CC(O)[SiH2]Cl,286 ± 2,+79 ± 2
CC(C)OC(C)[SiH2]Cl>>C[C@@H]1C[Si@H](Cl)[C@H](C)O1.[H][H],326 ± 2,+43 ± 2
CC(C)OC(C)[SiH2]Cl>>CC(=O)[SiH2]Cl.CCC,350 ± 9,+29 ± 2